Calculated barriers (gas phase, electronic energies; relative to separate molecules; closed-shell steps only; from a machine-learned potential)

reaction, barrier (eV)
CSCC#COC(=O)Cl >> C=C=COC(=O)Cl.C=S  1.69 ± 0.03
CNC.COC/C=C\C=O >> COCC(CC=O)N(C)C  1.59 ± 0.03
C=CC(C=[NH2+])[N+](=O)[O-] >> [NH2+]=C/C=C/CON=O  1.47 ± 0.03
C=CC(C=[NH2+])[N+](=O)[O-] >> N=CC1CCO[N+]1=O  1.94 ± 0.02
C=CC(C=[NH2+])[N+](=O)[O-] >> C=C/C(=C/N)[N+](=O)O  1.95 ± 0.03
C=CC(C=[NH2+])[N+](=O)[O-] >> C=C[C@H](N=O)[C@@H]1[NH2+]O1  3.18 ± 0.09
COC1([O-])C=CC(=O)C=C1C=O >> COC1C=C([O-])C=C(C=O)C1=O  0.64 ± 0.02
C[SiH2][C@H]1CC[C@]1(S)C(C)(C)Cl >> C[SiH2]CCCC(=S)C(C)(C)Cl  2.84 ± 0.03
C[SiH2][C@H]1CC[C@]1(S)C(C)(C)Cl >> C[SiH2]C1CC=C1C(C)(C)Cl.S  2.84 ± 0.03
C[SiH2][C@H]1CC[C@]1(S)C(C)(C)Cl >> CCC([SiH2]C)C(=S)C(C)(C)Cl  2.96 ± 0.03
C[SiH2][C@H]1CC[C@]1(S)C(C)(C)Cl >> C[SiH2]SC1(C(C)(C)Cl)CCC1  2.97 ± 0.04
C[SiH2][C@H]1CC[C@]1(S)C(C)(C)Cl >> CC(C)Cl.C[SiH2]C1CCC1=S  3.48 ± 0.03
CBC.CP(C)CN >> CB(C)CP(C)CN.[H][H]  1.30 ± 0.02
CBC.CP(C)CN >> C.CBCP(C)CN  1.61 ± 0.02
CBC.CP(C)CN >> C[BH-](C)CP(C)(C)=[NH2+]  3.27 ± 0.03
CC(=O)CN.CO >> COC(C)(O)CN  1.41 ± 0.02
CC(=O)CN.CO >> CC(O)(CN)CO  3.49 ± 0.02
BC[C@H](C)C#C[C@H](N)CC >> CC[C@@H](N)C1=C[C@@H](C)CB1  2.22 ± 0.03
BC[C@H](C)C#C[C@H](N)CC >> B=C.CC=C=CC(N)CC  2.91 ± 0.03
BC[C@H](C)C#C[C@H](N)CC >> BC[C@H](C)/C=C1/N[C@@H]1CC  3.96 ± 0.09
NN.O=C/C=C\CCl >> NNC(/C=C\O)CCl  0.52 ± 0.02
C=CO.O=C/C=C/OC(F)(F)F >> C=COC(/C=C\O)OC(F)(F)F  0.84 ± 0.04
C=CO.O=C/C=C/OC(F)(F)F >> O=CCC(CC=O)OC(F)(F)F  0.95 ± 0.04
C=CO.O=C/C=C/OC(F)(F)F >> O=CCC(C=O)COC(F)(F)F  1.43 ± 0.04
C=CO.O=C/C=C/OC(F)(F)F >> C=COC(O)/C=C/OC(F)(F)F  1.60 ± 0.04
C=CO.O=C/C=C/OC(F)(F)F >> O=CCOC/C=C/OC(F)(F)F  2.13 ± 0.04
C=CO.O=C/C=C/OC(F)(F)F >> C[C@H](O)[C@H](C=C=O)OC(F)(F)F  2.15 ± 0.04
C=CO.CN(C)/C=C/C=O >> CN(C)C(CC=O)CC=O  1.11 ± 0.03
C=CO.CN(C)/C=C/C=O >> CN(C)C(/C=C\O)/C=C\O  1.75 ± 0.03
C=CO.CN(C)/C=C/C=O >> CN(C)CC(C=O)CC=O  1.83 ± 0.03
C=CO.CN(C)/C=C/C=O >> C=C(O)O/C=C\CN(C)C  2.54 ± 0.03
C=CO.CN(C)/C=C/C=O >> CN(C)C/C=C\O/C=C\O  2.79 ± 0.09
C=CO.CN(C)/C=C/C=O >> C=COC(C=O)CN(C)C  2.98 ± 0.03
C=CO.CN(C)/C=C/C=O >> CN(C)C(/C=C\O)CC=O  3.10 ± 0.03
C=CC=C.C[Si](C)(C)/C=C/C=O >> C[Si](C)(C)[C@H]1CC=CC[C@@H]1C=O  0.78 ± 0.04